Computed reactions, easiest found (electronic energies, gas phase; products apart; closed-shell steps only; from a machine-learned potential, ±0.6 kcal/mol)

reaction, barrier, reaction energy (kcal/mol)
NC(=O)[C@]12C[C@H]1O2 -> C=CC(=O)C(N)=O | 20.4 | -54.9
NC(=O)[C@]12C[C@H]1O2 -> C=C(C=O)C(N)=O | 21.1 | -56.3
NC(=O)[C@]12C[C@H]1O2 -> N=C(O)[C@]12C[C@H]1O2 | 47.9 | 13.2
C=C(O)CCOCCl -> CC(=O)CCOCCl | 58.9 | -11.5
C=C(O)CCOCCl -> C=CC(=C)O.OCCl | 68.2 | 14.0
C=C(O)CCOCCl -> C=C=CCOCCl.O | 80.9 | 30.7
C=C(O)CCOCCl -> C#CCCOCCl.O | 84.1 | 30.2
C=C(O)CCOCCl -> C=C(O)CC.O=CCl | 85.7 | 0.4
C=C(O)CCOCCl -> C=C=O.CCOCCl | 91.4 | 15.7